[4+2] cycloaddition, calculated barrier and reaction energy (gas phase, no zero-point energy; relative to separate molecules; from a machine-learned potential, ±4 kJ/mol)

(barrier, reaction energy; kJ/mol)
CC(=S)OCS.O/C=C\C1=CC1 → C[C@]1(OCS)S[C@@H]2CC2=C[C@H]1O: 106, -95
C#CC(C)(F)Br.C/C=C/C(N)=O → C[C@H]1C=C(N)OC([C@@](C)(F)Br)=C1: 119, -143
C#CC(C)(F)Br.C/C=C/C(N)=O → C[C@H]1C=C(N)OC([C@](C)(F)Br)=C1: 133, -143
C#C/C(Cl)=C\C.C/C(=C/O)CN → C[C@H]1C(Cl)=C=C[C@](C)(CN)[C@@H]1O: 158, -64
C#C/C(Cl)=C\C.C/C(=C/O)CN → C[C@H]1C(Cl)=C=C[C@@H](O)[C@@]1(C)CN: 166, -52
C1=C2CC2=CS1.O=C1C=CC(=O)SO1 → O=C1SOC2=C[C@H]1[C@@]13CC1=CS[C@H]3O2: 205, 150